Easiest reactions found, calculated (gas phase, electronic energies; products apart; closed-shell steps only)

reaction, barrier, reaction energy (kcal/mol)
CS(=O)(=O)c1ccc(OS(=O)(=O)O)cc1 -> CS(=O)(=O)c1ccc(O)cc1.O=S(=O)=O | 39.2 ± 1.1 | +20.0 ± 1.1
CS(=O)(=O)c1ccc(OS(=O)(=O)O)cc1 -> C=S(=O)(O)c1ccc(OS(=O)(=O)O)cc1 | 64.9 ± 1.1 | +48.8 ± 1.1
CC(=O)Nc1ccc(C2CO2)cc1 -> CC(=O)Nc1ccc(C(C)=O)cc1 | 66.8 ± 2.2 | -30.7 ± 0.9
CC(=O)Nc1ccc(C2CO2)cc1 -> CC(=O)/N=C1\C=CC(C2CO2)=CC1 | 82.7 ± 0.9 | +33.5 ± 0.9
CC(=O)Nc1ccc(C2CO2)cc1 -> C.O=C=Nc1ccc(C2CO2)cc1 | 83.9 ± 0.9 | +14.6 ± 0.9
CN(C)c1ccc(CN)cc1 -> CN1C[C@@]12C=C[C@@H](CN)C=C2 | 92.3 ± 0.8 | +40.3 ± 0.8
CN(C)c1ccc(CN)cc1 -> C=N.CN(C)c1ccccc1 | 102.8 ± 0.8 | +22.6 ± 0.8
COP(=O)(OC)Oc1ccc(O)cc1 -> COP(=O)(OC)OC1=CCC(=O)C=C1 | 75.0 ± 1.0 | +19.5 ± 1.0
Oc1ccc(C2CC2)cc1 -> C=CCc1ccc(O)cc1 | 63.3 ± 2.0 | -5.2 ± 0.4
Oc1ccc(C2CC2)cc1 -> C/C=C/c1ccc(O)cc1 | 63.4 ± 2.0 | -9.8 ± 0.4
Oc1ccc(C2CC2)cc1 -> C=C(C)c1ccc(O)cc1 | 71.1 ± 2.0 | -9.4 ± 0.4
Oc1ccc(C2CC2)cc1 -> O=C1C=CC(C2CC2)=CC1 | 72.9 ± 0.4 | +17.9 ± 0.4
COOc1ccc(C(=O)OC)cc1 -> C=O.COC(=O)C1=CCC(=O)C=C1 | 22.6 ± 0.7 | -27.3 ± 0.5
COOc1ccc(C(=O)OC)cc1 -> C=O.COOc1ccc([C]O)cc1 | 104.5 ± 0.5 | +89.7 ± 0.5
CSc1ccc(N=[N+]=[N-])cc1 -> CSC1=CC2N=NN=C2C=C1 | 44.9 ± 0.8 | +25.2 ± 0.8
Cc1ccc(C(N)=O)cc1 -> Cc1ccc(C(=N)O)cc1 | 44.7 ± 0.7 | +11.3 ± 0.7
Cc1ccc(C(N)=O)cc1 -> Cc1ccccc1.N=C=O | 80.0 ± 0.7 | +18.0 ± 0.7
Cc1ccc(C(N)=O)cc1 -> NC(=O)C1=C[C@H]2C[C@H]2C=C1 | 85.4 ± 2.1 | +37.2 ± 0.7